Calculated reactions (gas phase, no zero-point energy; relative to separate molecules; ±0.7 kcal/mol)

C[C:3](O)(N=[CH2:4])[N:2](N)C=[CH2:1]>>C/[C:3](O)=N/[CH2:4][CH2:1]/C=[N:2]/N
broken N2–C3; formed C1–C4
activation energy 29 kcal/mol

C=N[C:3](C)([N:2](N)C=[CH2:1])[OH:4]>>C=N[C:3](C)=[O:4].N/[N:2]=C/[CH3:1]
broken N2–C3, O4–H5; formed C1–H5
activation energy 32 kcal/mol

C=C[N:1](N)[C:2](C)(N=C)[OH:3]>>C=C[NH:1]N.C=N[C:2](C)=[O:3]
broken N1–C2, O3–H4; formed N1–H4
activation energy 42 kcal/mol

C=C[N:1]([NH2:2])[C:3](C)(O)N=[CH2:4]>>C/[C:3](O)=N/[CH3:4].C=C[N:1]=[NH:2]
broken N1–C3, N2–H5; formed C4–H5
activation energy 47 kcal/mol

C=CN(N)[C:1](N=C)([CH3:2])[OH:3]>>C=CN(N)[C:1](N=C)=[O:3].[CH4:2]
broken C1–C2, O3–H4; formed C2–H4
activation energy 78 kcal/mol

C=NC(C)(N(N)[CH:2]=[CH2:1])[OH:3]>>C=NC1(C)N(N)[CH2:2][CH2:1][O:3]1
broken O3–H4; formed C1–O3, C2–H4
activation energy 80 kcal/mol

* * *

N=C/C=N\O.SC[CH:2]([OH:1])[OH:3]>>N=C/C=N\O.SC[CH:2]=[O:1].[OH2:3]
broken O1–H4, C2–O3; formed O3–H4
activation energy 32 kcal/mol

N=C/[CH:1]=[N:2]\O.OC(CS)[OH:3]>>N=C[C@H:1]([NH:2]O)[O:3][C@H](O)CS
broken O3–H4; formed C1–O3, N2–H4
activation energy 56 kcal/mol

* * *

BrC1C=C[C:2]1=[NH:1].CC(N=[O:4])=[CH2:3]>>CC1=N[O:4][C@:2]2(C=C[C@H]2Br)[NH:1][CH2:3]1
formed N1–C3, C2–O4
activation energy 16 kcal/mol

CC(N=[O:4])=[CH2:3].N=C1C(Br)[CH:2]=[CH:1]1>>CC1=N[O:4][C@H:2]2[C@@H](Br)C(=N)[C@H:1]2[CH2:3]1
formed C1–C3, C2–O4
activation energy 18 kcal/mol

* * *

C[S+](C)[CH2-:2].O=C(Cl)CB(O)[OH:1]>>C[S+](C)[CH3:2].O=C(Cl)CB(O)[O-:1]
broken O1–H3; formed H3–C2
activation energy -4 kcal/mol